Calculated reactions, lowest barriers found (electronic energies, gas phase; products apart, ions in contact; closed-shell steps only; machine-learned potential)

reaction, reaction energy, barrier (kcal/mol)
CNN([C@@H](Br)SC)[C@H](C)OC -> C[NH2+]N([C]SC)C(C)OC.[Br-] | 28.5 ± 0.8 | 55.2 ± 0.8
C=C(C)C(C(C)=O)C(C)C -> C=C1C[C@](C)(O)[C@H]1C(C)C | 19.1 ± 0.4 | 61.3 ± 0.4
C=C(C)C(C(C)=O)C(C)C -> C=C=O.CC(C)=CC(C)C | 27.1 ± 0.4 | 64.8 ± 0.4
C=C(C)C(C(C)=O)C(C)C -> CC1=C(C(C)C)C(C)CO1 | 1.4 ± 0.4 | 77.4 ± 0.4
C=C(C)C(C(C)=O)C(C)C -> CC(=O)C(=C(C)C)C(C)C | 1.8 ± 0.4 | 83.8 ± 0.4
C=C(C)C(C(C)=O)C(C)C -> C=C1CO[C@H](C)[C@H]1C(C)C | 8.0 ± 0.4 | 84.7 ± 0.5
C=C(C)C(C(C)=O)C(C)C -> C=C1CO[C@H](C)[C@@H]1C(C)C | 8.4 ± 0.4 | 86.3 ± 2.0
C=C(C)C(C(C)=O)C(C)C -> CC(=O)C1[C@H](C)CC[C@H]1C | -14.3 ± 0.4 | 109.5 ± 0.4
CNCN(CN)C(=S)C(C)=O -> C.CN1CN(CN)C(=S)C1=O | -11.3 ± 0.8 | 70.9 ± 0.8
CNCN(CN)C(=S)C(C)=O -> C=C=O.CNCN(C=S)CN | 28.5 ± 0.8 | 86.1 ± 0.8